Lowest calculated barriers found (electronic energies, gas phase; products apart; closed-shell steps only)

Start: C[C@H](CO)[C@@H](C)C[C@@H](C)O
- C=O.CC[C@@H](C)C[C@@H](C)O: ΔE 18.2 ± 0.4 kcal/mol, activation energy 91.2 ± 0.4 kcal/mol  (loss of formaldehyde)

Start: FC1(CCl)CN1
- [CH2-]/[NH+]=C(/F)CCl: ΔE 25.7 ± 0.4 kcal/mol, activation energy 43.4 ± 0.5 kcal/mol  (ring opening)
- ClCC1=NC1.F: ΔE 21.5 ± 0.4 kcal/mol, activation energy 58.8 ± 0.4 kcal/mol  (loss of hydrogen fluoride)
- C/N=C(\F)CCl: ΔE -15.6 ± 0.4 kcal/mol, activation energy 60.0 ± 0.4 kcal/mol
- FC1(Cl)CNC1: ΔE -0.1 ± 0.4 kcal/mol, activation energy 63.0 ± 0.4 kcal/mol
- Cl/C=C1/CN1.F: ΔE 25.5 ± 0.4 kcal/mol, activation energy 64.5 ± 0.4 kcal/mol  (loss of hydrogen fluoride)
- NC/C(F)=C\Cl: ΔE -6.7 ± 0.4 kcal/mol, activation energy 69.5 ± 0.4 kcal/mol
- ClCC1=CN1.F: ΔE 54.4 ± 0.4 kcal/mol, activation energy 72.1 ± 0.4 kcal/mol  (loss of hydrogen fluoride)
- C=C(CCl)NF: ΔE 33.2 ± 0.4 kcal/mol, activation energy 77.5 ± 2.1 kcal/mol
- C=NC(F)CCl: ΔE -10.6 ± 0.4 kcal/mol, activation energy 79.4 ± 0.4 kcal/mol